Isomers, calculated energies in kcal/mol (electronic energies, gas phase; best shapes found; from a machine-learned potential, ±0.6 kcal/mol)

C[C@]1(O)[C@@H]2CC[C@@]1(F)C2  0.0
C=C(F)CC/C=C(\C)O  4.2
C=CC(C)(O)CC(=C)F  8.8
C[C@]1(O)C[C@]2(F)CC[C@@H]21  14.2

COC/C(N)=N/C=O  0.0
COCC(=N)NC=O  2.4
COCC(=N)/N=C\O  7.4
CO/C=C(\N)NC=O  10.7